Retro-[2+2] cycloaddition, calculated (gas phase, electronic energies; products apart; closed-shell steps only; ±0.6 kcal/mol)

reaction energy in kcal/mol
ClC#CC1OCS1 | C=S.O=CC#CCl | 8
COC1(S)C(C)=NN1C | C/N=C(/S)OC.CC#N | -29
C[C@@H]1C[C@@](C)([C@@H](C)P)O1 | C=C(C)C(C)P.CC=O | 10
C[BH-](/C(C)=C\S)[O+]1CP(C)C1O | C=PC.C[BH-](OC=[OH+])/C(C)=C\S | 4
C[C@@H]1N[C@@](C)(C(O)O)P1 | CC(=P)C(O)O.CC=N | 21
NN1C(=O)OC1F | N/N=C\F.O=C=O | -15
ClC#CC1OCS1 | C=O.S=CC#CCl | 7
C=C=C1ONC1O | C=C=C=O.N=CO | -39
CN1[C@@H](Cl)[C@@H]2OC(=N)[C@@]21Br | CN1C(Br)=CC1Cl.N=C=O | -1
NN1C(=O)OC1F | N/N=C/F.O=C=O | -11
C=C(OC)C1=C(C)CO1 | C=C(C#CC)OC.C=O | 22
CCC[C@@]1(C)CO[C@@H]1S | C=O.CCC/C(C)=C/S | 11